Isomers, calculated energies in kJ/mol (gas phase, no zero-point energy; best shapes found; from a machine-learned potential)

NC(=O)C(=S)CS < N=C(O)/C(S)=C/S < N=C(O)C(=S)CS < N=C(O)C1(S)CS1 < N[C@@]1(O)S[C@]12CS2
0, 45 ± 2, 58 ± 2, 65 ± 2, 131 ± 2

---

CCC(=S)C(O)C(C)C < CC/C(S)=C(\O)C(C)C < C/C=C(/S)C(O)C(C)C
0, 7 ± 3, 23 ± 3

---

C[C@@H](Br)[C@@]1(Cl)OCNC1=O < C[C@]1(Br)C(=O)NCO[C@@H]1Cl < C[C@@]1(Br)OCNC(=O)[C@@H]1Cl < C[C@@]1([C@H](Cl)Br)OCNC1=O < C[C@@]1([C@H](Cl)Br)OCN=C1O ≈ C=C(C(=O)NCO)C(Cl)Br < C=NC(=O)[C@@](C)(O)[C@H](Cl)Br
0, 2 ± 3, 4 ± 3, 13 ± 3, 50 ± 3, 50 ± 3, 93 ± 3

---

COC(Cl)(Cl)C(=N/O)/N=C/O < COC(Cl)(Cl)C(/N=C/O)=[NH+]\[O-] < COC(Cl)(Cl)/C(N=O)=N/CO < [O-]/N=C1/[NH+](CO)COC1(Cl)Cl
0, 52 ± 9, 147 ± 9, 173 ± 9

---

C/N=C/C1(N)C=NSC1 < C/N=C/C/C(N)=C/N=S < C=N[C@@H]1C[C@]1(N)/C=N/S < CN1/C(=N/S)[C@@]2(N)C[C@@H]12 < CN1[C@@H](N=S)[C@@]2(N)C[C@@H]12
0, 67 ± 9, 109 ± 9, 136 ± 9, 243 ± 9

---

C[C@@H]1PCCC[C@H]1O < C[C@@H]1P[C@@H](C)C[C@H]1O < C[C@H](P)[C@H]1CCCO1 < C=CC[C@@H](O)[C@H](C)P < C[C@@H]1C[C@H]([C@H](C)P)O1
0, 13 ± 2, 67 ± 2, 102 ± 2, 121 ± 2